Loss of hydrogen, calculated (gas phase, no zero-point energy; closed-shell steps only; machine-learned potential, ±0.5 kcal/mol)

(barrier; kcal/mol)
C/C=C(\S)C(C)(C)SC → C=CC(=S)C(C)(C)SC.[H][H]: 58
C/C(=C\S)ON → C=C(C=S)ON.[H][H]: 59
C=CC([SiH3])C(N)N → C=C[C@@H]1[SiH2]N[C@@H]1N.[H][H]: 62
NC#CPO → NC#CP=O.[H][H]: 69
FC/C=C1/CO[SiH](Cl)N1 → F/C=C\C1=N[SiH](Cl)OC1.[H][H]: 71
O=NC1=C(O)C1 → O=NC1=CC1=O.[H][H]: 76
C=C(CO)CC[SiH2]C → C=C1CC[Si@@H](C)[C@@H]1O.[H][H]: 80
CC[Si@@H](SC)[C@H](C)[SiH3] → CC[Si@H]1SC[SiH2][C@H]1C.[H][H]: 80
CC1=C(N)C1=S → C=C1C(=N)C1=S.[H][H]: 88
C/N=C(\F)CO → C=N/C(F)=C\O.[H][H]: 88
NOCCCO → NOCCC=O.[H][H]: 92